Calculated barriers (electronic energies, gas phase; machine-learned potential, ±0.6 kcal/mol)

reactant: S=C(Cl)C([C@@H:3]1C[C@@H:2]1[NH2:1])=[O:4]
product: S=C(Cl)/C(=[CH:3]/C[CH:2]=[NH:1])[OH:4]
bonds: broken N1-H5, C2-C3; formed O4-H5
barrier: 8.8 kcal/mol

reactant: O=C([C@@H]1C[C@@H]1[NH2:1])[C:2](Cl)=[S:3]
product: O=C1[C@@H]2C[C@@H]2[NH:1][S:3][C@H:2]1Cl
bonds: broken N1-H4; formed N1-S3, C2-H4
barrier: 52.7 kcal/mol

reactant: O=C([C@@H]1C[C@@H]1[NH2:1])[C:2](Cl)=[S:3]
product: O=C1[C@@H]2C[C@@H]2[NH:1][S:3][C@@H:2]1Cl
bonds: broken N1-H4; formed N1-S3, C2-H4
barrier: 53.9 kcal/mol